Calculated relative energies of isomers, kcal/mol (electronic energies, gas phase; best shapes found; from a machine-learned potential)

| isomer | energy |
|---|---|
| C=CC([O-])(C=C)C(=O)O | 0.0 |
| [CH-]=CC(O)(C=C)C(=O)O | 20.0 ± 0.4 |
| C=[C-]C(O)(C=C)C(=O)O | 20.4 ± 0.4 |

| isomer | energy |
|---|---|
| N#CCC(O)CC(=O)OO | 0.0 |
| N#CC[C@H]1C[C@](O)(OO)O1 | 23.3 ± 0.7 |
| OO[C@]1(O)C[C@H](O)C=C=N1 | 63.9 ± 0.7 |

| isomer | energy |
|---|---|
| C=CC([O-])(C=C)CCl | 0.0 |
| [CH-]=CC(O)(C=C)CCl | 22.2 ± 0.6 |
| C=CC(O)(C=C)[CH-]Cl | 23.4 ± 0.6 |
| C=[C-]C(O)(C=C)CCl | 23.9 ± 0.6 |

| isomer | energy |
|---|---|
| C=C(C=O)C(N)=O | 0.0 |
| NC(=O)/C=C/C=O | 3.9 ± 0.5 |
| NC(O)=C=CC=O | 42.3 ± 0.5 |
| NC(=O)C1=CC1O | 44.2 ± 0.5 |
| N=C(O)C1=CC1O | 55.2 ± 0.5 |

| isomer | energy |
|---|---|
| C=N/C(=C\S)C(=O)OC | 0.0 |
| C=[NH+]/C(C=S)=C(\[O-])OC | 0.5 ± 0.7 |
| COC(=O)C1=NCC1S | 9.7 ± 0.6 |
| C=[N+]=C(C[S-])C(=O)OC | 43.9 ± 2.1 |

| isomer | energy |
|---|---|
| CCC1(C)OCOC1=O | 0.0 |
| C=C(CC)C(=O)OCO | 7.3 ± 0.4 |
| C/C=C1\CC1(O)OCO | 56.1 ± 0.4 |

| isomer | energy |
|---|---|
| CC(C)N1C=CCC1 | 0.0 |
| CC(C)N1[C]CCC1 | 24.2 ± 0.6 |
| CC(C)[N+]1=CCC[CH-]1 | 29.2 ± 0.6 |

| isomer | energy |
|---|---|
| C=CC1=C(CC)CC1=C | 0.0 |
| C=C1CC(=C/C)/C1=C\C | 2.6 ± 0.4 |
| C=CC1=C(C)CC12CC2 | 8.4 ± 0.4 |
| C=C=C(C=C)C(=C)CC | 9.9 ± 0.4 |

| isomer | energy |
|---|---|
| O=C1CC(=O)N([N+](=O)[O-])C(=O)N1 | 0.0 |
| O=C1CC(O[N+](=O)[O-])=NC(=O)N1 | 17.4 ± 0.8 |
| O=C=NC(=O)CC(=O)/N=[N+](\[O-])O | 25.0 ± 0.8 |
| O=C1CC(=O)O/[N+]([O-])=N/C(=O)N1 | 30.8 ± 0.8 |
| O=C=CC(=O)NC(=O)/N=[N+](\[O-])O | 33.0 ± 0.8 |

| isomer | energy |
|---|---|
| C[C@H]1CN[Si@H](N)[C@@H]1C | 0.0 |
| C[C@@H](C=N)[C@@H](C)[SiH2]N | 34.8 ± 0.6 |
| C[C@H]1CNN[SiH2][C@@H]1C | 54.3 ± 0.6 |
| C[C@H]1C[NH2+]N[SiH-][C@@H]1C | 103.4 ± 0.6 |
| C[C-]1C[NH2+]N[SiH2]C1C | 123.5 ± 0.6 |